Computed reactant, transition state and product (electronic energies, gas phase; from a machine-learned potential, ±0.7 kcal/mol)

C/C=C(\O)C(Cl)(CC)OC → C=O.CC/C(O)=C(\Cl)CC (loss of formaldehyde)

Reactant (Å):
C 1.42 1.78 -1.88
C 1.21 0.88 -0.70
C 0.03 0.41 -0.30
O -1.17 0.70 -0.91
C -0.26 -0.51 0.87
Cl 1.30 -0.92 1.72
C -0.91 -1.81 0.42
C -0.12 -2.58 -0.63
O -1.13 0.06 1.78
C -0.79 1.36 2.24
H 0.50 2.23 -2.26
H 2.08 2.61 -1.61
H 1.89 1.25 -2.70
H 2.08 0.58 -0.14
H -1.00 1.25 -1.68
H -1.05 -2.41 1.32
H -1.89 -1.54 0.04
H 0.88 -2.83 -0.27
H -0.02 -1.99 -1.55
H -0.64 -3.50 -0.88
H 0.21 1.35 2.69
H -1.52 1.61 3.00
H -0.82 2.09 1.44

Transition state (Å), 53.6 kcal/mol above it:
C 0.89 2.47 -1.21
C 0.97 1.27 -0.31
C 0.19 0.13 -0.54
O -0.88 0.17 -1.40
C 0.12 -0.86 0.43
Cl 1.56 -1.17 1.36
C -0.83 -2.01 0.35
C -0.32 -3.12 -0.56
O -0.90 0.19 1.74
C -0.44 1.39 1.94
H -0.14 2.79 -1.36
H 1.43 3.31 -0.78
H 1.33 2.26 -2.19
H 1.94 1.08 0.13
H -0.78 0.93 -1.98
H -0.99 -2.38 1.36
H -1.78 -1.61 -0.01
H 0.64 -3.50 -0.22
H -0.20 -2.75 -1.58
H -1.03 -3.94 -0.59
H 0.27 1.53 2.76
H -1.14 2.21 1.78
H 0.34 1.65 0.89

Product (Å), at 11.0 kcal/mol:
C 1.67 2.03 -1.47
C 0.96 1.76 -0.15
C 0.01 0.61 -0.24
O -1.17 0.86 -0.92
C 0.19 -0.63 0.23
Cl 1.67 -1.01 1.06
C -0.77 -1.77 0.09
C -0.29 -2.81 -0.91
O -1.96 -0.57 3.01
C -1.32 0.40 2.69
H 0.97 2.20 -2.28
H 2.31 2.90 -1.39
H 2.29 1.17 -1.74
H 1.68 1.56 0.63
H -1.18 1.78 -1.18
H -0.92 -2.22 1.07
H -1.73 -1.36 -0.22
H 0.69 -3.20 -0.63
H -0.21 -2.38 -1.91
H -0.99 -3.65 -0.95
H -0.27 0.53 2.99
H -1.76 1.22 2.09
H 0.39 2.65 0.16

Changing bonds at start, saddle and product (Å; atoms numbered as listed): C5–O9 1.38, 1.96, 3.51; C10–H23 1.09, 1.33, 3.79; C2–H23 3.18, 1.40, 1.10